Computed activation energies (gas phase, no zero-point energy; closed-shell steps only; machine-learned potential, ±3 kJ/mol)

# N#C[C@@]1(Br)C(=O)SB[C@@H]1Cl
1. N#C/C(=C\Cl)C(=O)SBBr; Ea = 134 kJ/mol
2. N#C[C@@]1(Br)C(=S)OB[C@@H]1Cl; Ea = 212 kJ/mol
3. N#C[C@@](Br)(C=O)[C@@H](Cl)[B-]#[S+]; Ea = 275 kJ/mol
4. O=C1SBN=C2[C@H](Cl)[C@]12Br; Ea = 313 kJ/mol

* * *

# C[n+]1[c-]cccc1
1. Cc1ccccn1; Ea = 273 kJ/mol
2. CN1C=C=CC=C1; Ea = 323 kJ/mol